[1,2] hydrogen shift, calculated reaction energy and barrier (gas phase, electronic energies; closed-shell steps only; ±3 kJ/mol)

reaction energy, barrier in kJ/mol
C#CC(/C=[NH+]/C)=C1/[BH2-]O1>>C#C/C(=C\NC)C1BO1  -32  198
C[C@@H](F)C[C@@](Cl)(Br)N(C)O>>CC(F)CC(Cl)(Br)[NH+](C)[O-]  89  217
CC1(CCl)CN=CN1>>CC1(CCl)CN[C]N1  96  292
CC[C@@H]1C(=C=O)C=NO[C@H]1C>>CC[C@@H]1C(=C=O)[C]NO[C@H]1C  122  293
C/C=N\C=C\CCC>>C[C]N/C=C/CCC  135  343
CCC(C)/C=N/COC>>[CH2-][OH+]C/N=C/C(C)CC  346  381